Calculated barriers (gas phase, no zero-point energy)

reaction, barrier (kcal/mol)
COC1CON1>>C=O.COC=N  38.5 ± 2.0
COC1CON1>>C1=NOC1.CO  58.8 ± 0.4